Easiest reactions found, calculated (gas phase, no zero-point energy; relative to separate molecules)

**C=CC=C.CC(=O)OCS**
- CC1(OCS)CC=CCO1: ΔE = -7 ± 1 kcal/mol; activation energy 40 ± 1 kcal/mol
- C=CC(C)SCOC(C)=O: ΔE = -21 ± 1 kcal/mol; activation energy 43 ± 2 kcal/mol
- C/C=C\CCC(=O)OCS: ΔE = -20 ± 1 kcal/mol; activation energy 51 ± 1 kcal/mol
- C/C=C\CC(S)OC(C)=O: ΔE = -23 ± 1 kcal/mol; activation energy 52 ± 2 kcal/mol
- C=CCCOC(=C)OCS: ΔE = +18 ± 1 kcal/mol; activation energy 57 ± 1 kcal/mol
- C=CCCSCOC(C)=O: ΔE = -17 ± 1 kcal/mol; activation energy 57 ± 1 kcal/mol
- C=C=CCC(C)(O)OCS: ΔE = +15 ± 1 kcal/mol; activation energy 58 ± 1 kcal/mol